Computed reactions and their energies (gas phase, no zero-point energy; products apart; closed-shell steps only; from a machine-learned potential, ±0.6 kcal/mol)

reaction, reaction energy (kcal/mol)
CC(C)(C)CC(=O)NCCCO>>CC(C)(C)/C=C(\O)NCCCO  +26.1
CC(C)(C)CC(=O)NCCCO>>CC(C)(C)C.O=C=NCCCO  +17.4
CC(C)(C)CC(=O)NCCCO>>C=O.CCNC(=O)CC(C)(C)C  +19.3
CC(C)(C)CC(=O)NCCCO>>CC1(C)COC(NCCCO)C1  +23.1
NCCNC(=O)COO>>OOCC1(O)NCCN1  +10.5
NCCNC(=O)COO>>C=N.CNC(=O)COO  +23.1
NCCNC(=O)COO>>C=CN.NC(=O)COO  +15.0
O=c1cc(S)[nH]c(=O)[nH]1>>O=c1nc(O)cc(S)[nH]1  +10.8
O=c1cc(S)[nH]c(=O)[nH]1>>O=c1cc(S)nc(O)[nH]1  +7.5
O=c1cc(S)[nH]c(=O)[nH]1>>O=C1CC(=S)NC(=O)N1  -4.1
O=c1cc(S)[nH]c(=O)[nH]1>>O=c1cc(S)[nH]c(O)n1  +18.1
O=c1cc(S)[nH]c(=O)[nH]1>>N=C(S)C=C=O.N=C=O  +54.9
O=c1cc(S)[nH]c(=O)[nH]1>>O=c1cc([SH2+])nc([O-])[nH]1  +59.0